Computed reactions, easiest found (gas phase, no zero-point energy; reactants and products apart; closed-shell steps only)

reaction, reaction energy, barrier (kcal/mol)
CC/C=C(\C)OCC(N)N>>CCC(CC(N)N)C(C)=O,-19.8 ± 0.7,67.9 ± 2.1
CC/C=C(\C)OCC(N)N>>C/C=C/CC.NC(N)C=O,11.0 ± 0.7,85.4 ± 2.1
CC/C=C(\C)OCC(N)N>>CC/C=C(\C)OC.N=CN,12.7 ± 0.7,86.6 ± 2.1
C[SiH](ON)OC(N)=C=O>>C[Si]([O-])(ON)C(=[NH2+])C=O,-7.4 ± 0.7,28.9 ± 0.6
C[SiH](ON)OC(N)=C=O>>C[Si](N)(O)OC(N)=C=O,-76.7 ± 0.6,51.5 ± 0.7
C[SiH](ON)OC(N)=C=O>>C[Si]1(OC(N)=C=O)NO1.[H][H],30.7 ± 0.6,70.2 ± 0.6
C[SiH](ON)OC(N)=C=O>>C[SiH](O)ON.N=C=C=O,25.3 ± 0.6,70.3 ± 0.7
CC1CCS1.CC1NNN1C>>CC([S-])CC[NH+]1NN(C)C1C,9.9 ± 0.8,51.1 ± 0.8
N#COC1CO1.OC1=CNC1Br>>N=C(O[C@H]1CO1)[C@H]1N[C@@H](Br)C1=O,-46.6 ± 0.8,16.5 ± 0.8
N#COC1CO1.OC1=CNC1Br>>N=C(O[C@H]1CO1)[C@@]1(O)C=N[C@H]1Br,-38.2 ± 0.8,19.3 ± 0.8
N#COC1CO1.OC1=CNC1Br>>N#COC1CO1.O=C=CNCBr,-14.5 ± 0.8,62.1 ± 0.8